C=CC/C=C/C(=O)OC with 4 partners: lowest computed barriers found (electronic energies, gas phase; reactants and products apart; from a machine-learned potential)

| partner | products | barrier (kcal/mol) | reaction energy (kcal/mol) |
|---|---|---|---|
| pyridine | C=CC[C@H]1[C@H](C(=O)OC)[C@@H]2C=C[C@H]1N=C2 | 29.3 ± 1.1 | -3.4 ± 1.1 |
| silane | C=CC/C=C/C(OC)O[SiH3] | 42.1 ± 0.7 | -20.3 ± 0.7 |
| hydrogen sulfide | C=CC/C=C/C(=O)S.CO | 45.1 ± 0.7 | 11.1 ± 0.7 |
| methanol | COC(=O)/C=C/CC(C)OC | 50.2 ± 0.5 | -19.2 ± 0.5 |